Computed reactions, easiest found (electronic energies, gas phase)

{
  "reactant": "CC1=C(C)C(=S)SC1",
  "reactions_kcal_mol": [
    {
      "product": "C=C(C)C(C)=C1SS1",
      "reaction_energy": 36.6,
      "barrier": 51.3,
      "error": 0.6,
      "type": "[1,5] shift of a group"
    },
    {
      "product": "Cc1c[sH+]c([S-])c1C",
      "reaction_energy": 43.9,
      "barrier": 62.8,
      "error": 0.6,
      "type": "[1,2] hydrogen shift"
    },
    {
      "product": "C[C@]12CS[C][C@@]1(C)S2",
      "reaction_energy": 54.7,
      "barrier": 78.1,
      "error": 2.1
    },
    {
      "product": "C=C1C[SH+]C([S-])=C1C",
      "reaction_energy": 47.4,
      "barrier": 84.4,
      "error": 0.6,
      "type": "[1,4] hydrogen shift"
    }
  ]
}